Calculated barriers (gas phase, electronic energies; relative to the pair in contact; machine-learned potential)

Reactions of C[O-].ClC/C=C/c1cccs1

| product | barrier (kJ/mol) |
|---|---|
| COC/C=C/c1cccs1.[Cl-] | 9 ± 3 |
| CO.Cl/C=C/[CH-]c1cccs1 | 16 ± 3 |
| COC([CH-]c1cccs1)CCl | 16 ± 3 |
| CO.ClC/[C-]=C/c1cccs1 | 22 ± 3 |


Reactions of C#C/C=C/CCl.C[O-]

| product | barrier (kJ/mol) |
|---|---|
| CO.[CH-]=C=C=CCCl | 12 ± 2 |
| [CH-]=C(/C=C/CCl)OC | 78 ± 2 |


Reactions of C/C=C/CCl.C=[O+]C

| product | barrier (kJ/mol) |
|---|---|
| C[OH+]CC(C)/C=C\Cl | 30 ± 2 |
| C[C@H]1[C@H](CCl)C[O+]1C | 38 ± 2 |
| C/[O+]=C1\[C@H](C)[C@H]1CCl.[H][H] | 200 ± 2 |


Reactions of C=[O+]C.N/C=C/CCl

| product | barrier (kJ/mol) |
|---|---|
| C=CC=[NH2+].C=O.CCl | 59 ± 2 |


Reactions of C=[O+]C.OCC/C=C/CCl

| product | barrier (kJ/mol) |
|---|---|
| C/[O+]=C/C(CCl)CCCO | 37 ± 3 |
| C/[O+]=C\C(CCO)CCCl | 58 ± 3 |
| C=[O+]CC(CCO)CCCl | 61 ± 3 |


Reactions of C#CC/C=C/CCl.C=[O+]C

| product | barrier (kJ/mol) |
|---|---|
| C[OH+]CC=C=C/C=C/CCl | 12 ± 3 |
| C=C(/C=[O+]/C)C/C=C/CCl | 252 ± 3 |


Reactions of C=[O+]C.FC(F)/C=C\CCl

| product | barrier (kJ/mol) |
|---|---|
| COCF.F[CH+]/C=C\CCl | 72 ± 3 |
| C[OH+]CC(Cl)/C=C\C(F)F | 240 ± 3 |


Reactions of C=[O+]C.FC(F)(F)c1ccc(/C=C/CCl)cc1

| product | barrier (kJ/mol) |
|---|---|
| C=C[CH+]c1ccc(C(F)(F)F)cc1.C=O.CCl | 93 ± 5 |